Isomers, calculated energies in kcal/mol (electronic energies, gas phase; best shapes found; machine-learned potential, ±0.5 kcal/mol)

| isomer | energy |
|---|---|
| C=C(O)C1=NCC1 | 0 |
| C=CC1=[N+]([O-])CC1 | 33 |
| C=C=C1CCN1O | 58 |

| isomer | energy |
|---|---|
| C/C=C1\CCC(=O)C1 | 0 |
| CCC1=CC(=O)C1C | 17 |
| C/C=C(/C=C=O)CC | 18 |
| CC[C@@]12C(=O)[C@@H]1[C@@H]2C | 40 |